Loss of acetylene, calculated barrier and reaction energy (gas phase, no zero-point energy; products apart; closed-shell steps only; ±0.6 kcal/mol)

barrier, reaction energy in kcal/mol
- C=CC/N=C(\C)S → C#C.C=NC(C)S: 77, 44
- C=CN(O)C(C)=S → C#C.C/C(S)=N\O: 70, 43
- C=CC(F)=C=C=O → C#C.O=CC#CF: 92, 69
- C=CCC1=CC(C)S1 → C#C.C=C1CC(C)S1: 69, 37
- C=CC/C(=C/C)SS → C#C.C=C(CC)SS: 73, 40
- C=CN1C(C)=C(Cl)CC1C → C#C.CC1=N[C@@H](C)C[C@H]1Cl: 73, 32
- C#C[C@@H](N)[C@H](Cl)CPN → C#C.N=CC(Cl)CPN: 82, 23
- C#CC(C)(O)PC → C#C.CPC(C)=O: 76, 11
- C=CC(F)C(=O)C(=O)F → C#C.O=C(F)/C(O)=C\F: 70, 46